Addition, calculated (gas phase, electronic energies; relative to separate molecules; closed-shell steps only; machine-learned potential, ±3 kJ/mol)

barrier, reaction energy in kJ/mol
- Brc1ccncn1.O/C(Cl)=C(/F)Br → O=C(Cl)[C@@](F)(Br)[C@@H]1N=C(Br)C=CN1: 48, -82
- C1=NSNC1.C=C1NCPS1 → C1N=C(CC2CNSN2)SP1: 64, -112
- COC#CCCl.FC1=NC1Br → COC(=C=CCl)[C@@]1(F)N[C@@H]1Br: 80, -189
- CN(S)PC#N.N#C[C@@H]1O[C@H]1Br → CN(S)PC(=N)N=C=C1OC1Br: 216, +158
- F/C(Cl)=C1\CP1.OCC[SiH3] → OCC[SiH2][C@@](F)(Cl)[C@H]1CP1: 241, -167
- C#CC=C=NC.COC(C)(F)Cl → C#C[C@@H]([C]NC)CO[C@](C)(F)Cl: 286, +34